Computed reactions, easiest found (gas phase, no zero-point energy; products apart)

**O[C@@]1(CBr)CCC[C@@H]1Cl**

| product | barrier (kcal/mol) | reaction energy (kcal/mol) | kind |
|---|---|---|---|
| Cl.OC1(CBr)C=CCC1 | 54.3 ± 0.6 | 19.2 ± 0.6 | loss of hydrogen chloride |
| Br.O=C1CCCC(Cl)C1 | 60.4 ± 0.7 | 5.2 ± 0.7 | loss of hydrogen bromide |
| ClC1CCC=C1CBr.O | 70.6 ± 0.7 | 13.8 ± 0.6 | loss of water |
| ClC1=C(CBr)CCC1.O | 72.0 ± 0.6 | 13.8 ± 0.6 | loss of water |
| ClC1CCC/C1=C\Br.O | 72.5 ± 0.7 | 17.6 ± 0.6 | loss of water |
| CCCC(Cl)C(=O)CBr | 87.2 ± 0.6 | 9.7 ± 0.6 |  |
| O=C(CBr)CCCCCl | 92.7 ± 0.6 | 8.2 ± 0.6 |  |
| CBr.O=C1CCCC1Cl | 95.2 ± 0.6 | 15.7 ± 0.6 | loss of bromomethane |

**CCN(C)C(C)=C=C(C)C**

| product | barrier (kcal/mol) | reaction energy (kcal/mol) | kind |
|---|---|---|---|
| C/N=C(/C)C=C(C)C.C=C | 52.2 ± 0.7 | 4.2 ± 0.7 | loss of ethylene |
| CC1=CC(C)(C)C(C)N1C | 105.5 ± 0.7 | -33.1 ± 0.7 |  |

**CN1COON=C1C=S**

| product | barrier (kcal/mol) | reaction energy (kcal/mol) | kind |
|---|---|---|---|
| C/N=C(\C=S)N=O.C=O | 11.1 ± 0.6 | -5.6 ± 2.1 | retro-[4+2] cycloaddition |
| CN(C=O)/C(C=S)=N\O | 16.2 ± 2.1 | -67.7 ± 0.6 |  |
| [CH]N(C)/C(C=S)=N\OO | 71.2 ± 0.6 | 53.0 ± 0.6 |  |